Computed reactions, easiest found (gas phase, electronic energies; reactants and products apart; machine-learned potential)

From O=C1C=C(c2ccc(Cl)cc2)C(=O)O1.c1ccoc1

| product | reaction energy (kJ/mol) | barrier (kJ/mol) | kind |
|---|---|---|---|
| O=C1OC(=O)[C@@H]2C1=C1C=CC(Cl)=C[C@@H]1[C@H]1C=CO[C@@H]21 | 7 ± 6 | 117 ± 6 | [4+2] cycloaddition |

---

From COC(=O)C1=CC(=O)OC1=O.NN

| product | reaction energy (kJ/mol) | barrier (kJ/mol) | kind |
|---|---|---|---|
| COC(=O)/C(=C/C(=O)NN)C(=O)O | -78 ± 4 | 105 ± 4 |  |
| COC(O)(NN)C1=CC(=O)OC1=O | -20 ± 4 | 143 ± 4 | addition |

---

From C=CCC1=CC(=O)OC1=O.NN

| product | reaction energy (kJ/mol) | barrier (kJ/mol) | kind |
|---|---|---|---|
| C=CC/C(=C/C(=O)NN)C(=O)O | -64 ± 4 | 102 ± 4 |  |
| C=CCC1(NN)CC(=O)OC1=O | -82 ± 4 | 304 ± 9 | addition |

---

From NN.O=C1C=CC(=O)O1

| product | reaction energy (kJ/mol) | barrier (kJ/mol) | kind |
|---|---|---|---|
| NNC1(O)C=CC(=O)O1 | -33 ± 3 | 133 ± 3 | addition |
| C=CC(=O)OC(=O)NN | -46 ± 3 | 261 ± 3 |  |
| NNC1C=C(O)OC1=O | 16 ± 3 | 279 ± 3 | addition |

---

From CP(C)C1=CC(=O)OC1=O.NN

| product | reaction energy (kJ/mol) | barrier (kJ/mol) | kind |
|---|---|---|---|
| CP(C)/C(=C/C(=O)O)C(=O)NN | -48 ± 4 | 74 ± 4 |  |
| CP(C)/C(=C/C(=O)NN)C(=O)O | -65 ± 4 | 96 ± 4 |  |
| CP(C)C1=CC(O)(NN)OC1=O | -30 ± 4 | 138 ± 4 | addition |
| CP(C)C1=CC(=O)OC1(O)NN | -45 ± 4 | 146 ± 4 | addition |
| CP(C)C(C=C=O)NN.O=C=O | 18 ± 4 | 305 ± 9 |  |

---

From CC(=O)OC1=CC(=O)OC1=O.NN

| product | reaction energy (kJ/mol) | barrier (kJ/mol) | kind |
|---|---|---|---|
| CC(=O)OC1=CC(O)(NN)OC1=O | -31 ± 4 | 125 ± 4 | addition |

---

From NN.O=C1C=C(CF)C(=O)O1

| product | reaction energy (kJ/mol) | barrier (kJ/mol) | kind |
|---|---|---|---|
| NNC1(O)C=C(CF)C(=O)O1 | -40 ± 3 | 116 ± 3 | addition |
| NNC1(O)OC(=O)C=C1CF | -51 ± 3 | 129 ± 3 | addition |
| NNC1C(=O)OC(O)=C1CF | 5 ± 3 | 285 ± 3 | addition |
| NNC1(CF)CC(=O)OC1=O | -81 ± 3 | 299 ± 3 | addition |

---

From CC(=O)C1=CC(=O)OC1=O.NN

| product | reaction energy (kJ/mol) | barrier (kJ/mol) | kind |
|---|---|---|---|
| CC(=O)C1=CC(O)(NN)OC1=O | -38 ± 4 | 129 ± 4 | addition |
| CC(=O)C1(NN)CC(=O)OC1=O | -88 ± 4 | 161 ± 4 | addition |

---

From C#CCC1=CC(=O)OC1=O.NN

| product | reaction energy (kJ/mol) | barrier (kJ/mol) | kind |
|---|---|---|---|
| C#CC/C(=C/C(=O)NN)C(=O)O | -63 ± 4 | 65 ± 4 |  |

---

From O=C1C=C(S)C(=O)O1.[N-]=[N+]=N

| product | reaction energy (kJ/mol) | barrier (kJ/mol) | kind |
|---|---|---|---|
| O=C1OC(=O)[C@@]2(S)N=NN[C@@H]12 | -51 ± 3 | 94 ± 3 | [3+2] cycloaddition |
| O=C1OC(=O)[C@@]2(S)NN=N[C@@H]12 | -48 ± 3 | 101 ± 3 | [3+2] cycloaddition |
| O=C1C=C(S)C2(NN=NO2)O1 | 56 ± 3 | 120 ± 3 | [3+2] cycloaddition |
| O=C1OC2(C=C1S)NN=NO2 | 56 ± 3 | 125 ± 3 | [3+2] cycloaddition |
| N=NN1[C@@H]2C(=O)OC(=O)[C@@]21S | 99 ± 3 | 159 ± 3 | [2+1] cycloaddition |
| N#N.NSC1=CC(=O)OC1=O | -250 ± 3 | 160 ± 3 |  |
| [N-]=[N+]=N[C@@H]1C(=O)OC(=O)[C@H]1S | -26 ± 3 | 160 ± 3 | addition |

---

From O=C1C=C(c2ccc(F)cc2)C(=O)O1.[N-]=[N+]=N

| product | reaction energy (kJ/mol) | barrier (kJ/mol) | kind |
|---|---|---|---|
| O=C1OC(=O)[C@@]2(c3ccc(F)cc3)N=NN[C@@H]12 | -56 ± 5 | 79 ± 5 | [3+2] cycloaddition |
| O=C1C=C(c2ccc(F)cc2)C2(NN=NO2)O1 | 52 ± 5 | 118 ± 5 | [3+2] cycloaddition |
| O=C1C=C([C@@]23C=CC(F)=C[C@@H]2NN=N3)C(=O)O1 | 54 ± 5 | 140 ± 5 | [3+2] cycloaddition |
| [N-]=[N+]=N[C@@H]1C=C(F)C=C[C@H]1C1=CC(=O)OC1=O | 79 ± 5 | 202 ± 5 | addition |

---

From Br.O=C1C=C(C2CCC2)C(=O)O1

| product | reaction energy (kJ/mol) | barrier (kJ/mol) | kind |
|---|---|---|---|
| O=C1OC(O)(Br)C=C1C1CCC1 | 1 ± 4 | 80 ± 4 | addition |
| O=C(O)/C=C(\C(=O)Br)C1CCC1 | -2 ± 4 | 123 ± 4 |  |
| O=C(Br)/C=C(\C(=O)O)C1CCC1 | 8 ± 4 | 128 ± 4 |  |
| O=C1CC(Br)(C2CCC2)C(=O)O1 | -58 ± 4 | 161 ± 4 | addition |
| O=C1OC(=O)[C@@H](C2CCC2)[C@@H]1Br | -45 ± 4 | 199 ± 4 | addition |
| C=C(C(=O)OC(=O)Br)C1CCC1 | 39 ± 4 | 281 ± 4 |  |